Computed reactions, easiest found (gas phase, electronic energies; closed-shell steps only; from a machine-learned potential)

Start: C=C[C@H]1C[C@@H]1[C@H]1CO1

| product | barrier (kcal/mol) | reaction energy (kcal/mol) | kind |
|---|---|---|---|
| C/C=C\C=C\C1CO1 | 59.6 ± 0.3 | -10.7 ± 0.3 |  |
| C=C[C@H]1C[C@@H]1CC=O | 59.6 ± 2.0 | -20.8 ± 0.3 |  |
| C=C[C@H]1C[C@@H]1C(C)=O | 62.2 ± 2.0 | -31.4 ± 0.3 |  |